Loss of methanol, calculated barrier and reaction energy (gas phase, no zero-point energy; products apart; closed-shell steps only; from a machine-learned potential)

barrier, reaction energy in kJ/mol
CO/C(N)=N\P(C)Cl>>CO.CP(Cl)N=C=N  230 ± 2  91 ± 2
CO[C@H]1NC(C)=NC[C@H]1C>>CC1=NCC(C)C=N1.CO  238 ± 3  91 ± 3
CON(C(Cl)Cl)C(C)(O)O>>CC(O)(O)N=C(Cl)Cl.CO  261 ± 3  -79 ± 3
COC(C)(N)OC(C)C>>CC(=N)OC(C)C.CO  219 ± 3  34 ± 3
CON1[C@H](C)C[C@H]1F>>CC1=NC(F)C1.CO  272 ± 2  -68 ± 2
COC1(C)C/C1=C(/O)F>>CC1=C(C(=O)F)C1.CO  121 ± 3  21 ± 3
CC[C@H]1CO[C@@](N)(OC)C1>>CCC1COC(=N)C1.CO  209 ± 3  46 ± 3
CO[C@H]1CC[C@@H]1C>>CC1=CCC1.CO  320 ± 2  88 ± 1
COSCC[C@H]1C[C@H]1C>>CO.C[C@@H]1C[C@@H]1CC=S  240 ± 3  29 ± 3
COC(C)(COC#N)OC>>C=C(COC#N)OC.CO  302 ± 3  91 ± 3
C#CC#C/N=C(/C)OC>>C#CC#CN=C=C.CO  334 ± 3  174 ± 3
COC1(C)C/C1=C(/O)F>>C=C1C/C1=C(/O)F.CO  312 ± 3  108 ± 3